Calculated reaction energies (gas phase, electronic energies; products apart; ±0.03 eV)

C[Si](C)(C)NC([NH:1]C(F)F)=[S:2] → C[Si](C)(C)N/C(=[N:1]\C(F)F)[SH:2] ([1,3] hydrogen shift): broken N1–H3; formed S2–H3; ΔE = 0.56 eV

C[Si](C)(C)[NH:2]C(NC(F)F)=[S:1] → C[Si](C)(C)/[N:2]=C(\NC(F)F)[SH:1] ([1,3] hydrogen shift): broken N2–H3; formed S1–H3; ΔE = 0.78 eV

C[Si](C)(C)[NH:3][C:2](=S)[NH:1]C(F)F → C[Si](C)(C)[N:3]=[C:2]=S.FC(F)[NH2:1] (fragmentation): broken N1–C2, N3–H4; formed N1–H4; ΔE = 0.24 eV

C[Si](C)(C)[NH:2]C(=S)[NH:1]C(F)F → C[Si](C)(C)[NH2+:2]/C([S-])=[N:1]/C(F)F ([1,3] hydrogen shift): broken N1–H3; formed N2–H3; ΔE = 1.07 eV

C[Si](C)(C)NC(=S)[NH:1][CH:2](F)[F:3] → C[Si](C)(C)NC(=S)/[N:1]=[CH:2]/F.[FH:3] (loss of hydrogen fluoride): broken N1–H4, C2–F3; formed F3–H4; ΔE = 0.79 eV

C[Si:2](C)([NH:1]C(=S)NC(F)F)[CH3:3] → C[Si:2](C)=[N:1]C(=S)NC(F)F.[CH4:3] (loss of methane): broken N1–H4, Si2–C3; formed C3–H4; ΔE = 1.94 eV